Calculated barriers (gas phase, no zero-point energy; closed-shell steps only; ±0.4 kcal/mol)

reaction, barrier (kcal/mol)
CCC(S)CO -> CC/C=C/O.S | 72.0
CCC(S)CO -> C=C(S)CC.O | 72.7
CCC(S)CO -> CCC(O)CS | 72.7
CCC(S)CO -> C/C=C\CO.S | 75.7
CCC(S)CO -> CCC=S.CO | 82.9
CCC(S)CO -> CC(S)CCO | 89.3
CCC(S)CO -> CCC(S)C=O.[H][H] | 92.1
CCC(S)CO -> C=O.CCCS | 95.9